Isomers by computed energy, kcal/mol (gas phase, no zero-point energy; best shapes found; from a machine-learned potential, ±0.5 kcal/mol)

C=C(Cl)/C(S)=C/F < FC1CC(Cl)=C1S ≈ FC1=C(S)C(Cl)C1 < F[C@@H]1C[C@@H](Cl)C1=S
0, 3, 3, 5

N/C=C/C=P < N=C/C=C\P < NC1C=CP1 < N/C=C1\CP1 < NC=C=CP
0, 5, 10, 12, 22